O=C=NCBr with 6 partners: lowest calculated barriers found (electronic energies, gas phase; relative to separate molecules)

acetic acid: CC(=O)OC(=O)NCBr, barrier 7.7 ± 0.6 kcal/mol, ΔE -16.1 ± 0.6 kcal/mol
hydrogen chloride: O=C(Cl)NCBr, barrier 24.0 ± 0.4 kcal/mol, ΔE -16.4 ± 0.4 kcal/mol
phenol: O=C1C=CC=CC1C(=O)NCBr, barrier 25.1 ± 0.9 kcal/mol, ΔE -4.4 ± 0.8 kcal/mol
furan: O=C1[C@H]2C=C[C@H](O2)N1CBr, barrier 31.8 ± 0.7 kcal/mol, ΔE 0.8 ± 0.7 kcal/mol
water: O=C(O)NCBr, barrier 33.5 ± 0.4 kcal/mol, ΔE -25.8 ± 0.4 kcal/mol
pyrrole: C=NC(=O)[C@H]1NC=C[C@H]1Br, barrier 34.9 ± 0.7 kcal/mol, ΔE 10.1 ± 0.7 kcal/mol